Calculated reactions, lowest barriers found (electronic energies, gas phase; reactants and products apart; closed-shell steps only)

Start: CC(Br)OCC#N

| product | barrier (kcal/mol) | reaction energy (kcal/mol) |
|---|---|---|
| Br.C=COCC#N | 42.3 ± 0.5 | 23.7 ± 0.5 |
| C=C=N.CC(=O)Br | 61.2 ± 0.5 | 19.4 ± 0.5 |
| CC=O.N#CCBr | 69.0 ± 0.5 | 10.2 ± 0.5 |
| N#CCOCCBr | 74.3 ± 0.5 | 6.1 ± 0.5 |
| C=CBr.N#CCO | 76.5 ± 0.5 | 24.2 ± 0.5 |
| N=C1COC(Br)C1 | 98.4 ± 0.6 | -1.3 ± 0.5 |


Start: BrC1=NNCC1.CC(=O)SC=N

| product | barrier (kcal/mol) | reaction energy (kcal/mol) |
|---|---|---|
| CC(=O)N1CCC(Br)=N1.N=CS | 19.6 ± 0.8 | -9.6 ± 0.8 |
| C=C(OC1(Br)CCNN1)SC=N | 34.5 ± 0.9 | 13.0 ± 0.8 |
| CC(O)(SC=N)N1CCC(Br)=N1 | 38.6 ± 0.9 | -6.7 ± 0.8 |
| C[C@](O)(SC=N)[C@]1(Br)CCN=N1 | 39.7 ± 0.8 | -4.5 ± 0.8 |


Start: C#CC#CC.C=[N+]=[N-]

| product | barrier (kcal/mol) | reaction energy (kcal/mol) |
|---|---|---|
| CC#CC1=CCN=N1 | 15.0 ± 0.6 | -51.9 ± 0.6 |
| CC#CC1=CN=NC1 | 16.4 ± 0.6 | -53.1 ± 0.6 |
| C#CC1=C(C)N=NC1 | 16.7 ± 0.6 | -53.5 ± 0.6 |
| C#CC(=C=C)[N+](=C)[NH-] | 46.0 ± 0.8 | 15.0 ± 0.6 |


Start: C#CS(C)(=O)=O.CP(C)C

| product | barrier (kcal/mol) | reaction energy (kcal/mol) |
|---|---|---|
| CP(C)CC=C=S(C)(=O)O | 57.0 ± 0.7 | 7.5 ± 0.7 |
| C/C=C(/P(C)C)S(C)(=O)=O | 69.4 ± 0.7 | -47.0 ± 0.7 |
| CP(C)(C)=C1CCS1(=O)=O | 84.6 ± 0.7 | -32.3 ± 0.7 |


Start: C=CCC(=O)CCC(=O)O

| product | barrier (kcal/mol) | reaction energy (kcal/mol) |
|---|---|---|
| C=CCC1(O)CCC(=O)O1 | 45.0 ± 0.4 | -2.8 ± 0.4 |
| CC1CC(=O)CC=C(O)O1 | 56.5 ± 0.4 | 14.8 ± 0.4 |
| C[C@H]1CC(=O)[C@@H]1CC(=O)O | 66.5 ± 2.0 | 0.9 ± 0.4 |
| C=C/C=C(/O)CCC(=O)O | 67.6 ± 0.4 | 8.7 ± 0.4 |
| C=CCC(=O)CC=C(O)O | 77.1 ± 0.4 | 23.5 ± 0.4 |
| C=CCC(=O)CC.O=C=O | 77.6 ± 0.4 | -3.5 ± 0.4 |
| C=CCC(=O)CC=C=O.O | 80.8 ± 0.4 | 40.7 ± 0.4 |
| C=CCC(=O)OC(=O)CC | 85.5 ± 0.4 | 4.2 ± 0.4 |


Start: CC1(S)C(=S)N1O

| product | barrier (kcal/mol) | reaction energy (kcal/mol) |
|---|---|---|
| CC(=[SH+])/C([S-])=N/O | 5.5 ± 0.5 | -11.4 ± 2.1 |
| CC1(S)S/C1=N\O | 8.7 ± 0.5 | -19.0 ± 0.5 |
| C/C(S)=N\C(O)=S | 20.4 ± 0.5 | -71.3 ± 0.5 |
| C/C(=N\O)C(=S)S | 38.6 ± 2.2 | -37.0 ± 0.5 |
| CC1(S)N=C1SO | 52.2 ± 2.1 | -23.2 ± 0.5 |


Start: C/C=C(\Br)O/C(C)=C(/C)[SiH3]

| product | barrier (kcal/mol) | reaction energy (kcal/mol) |
|---|---|---|
| C=C=C(C)[SiH3].CCC(=O)Br | 49.1 ± 0.7 | 8.2 ± 0.7 |
| Br.C/C=C1/OC(C)=C(C)[SiH2]1 | 57.1 ± 0.7 | -10.2 ± 0.7 |
| C/C=C\Br.CC(=O)C(C)=[SiH2] | 61.7 ± 0.7 | 20.0 ± 0.7 |


Start: O=CCCC(=O)C(F)(F)F

| product | barrier (kcal/mol) | reaction energy (kcal/mol) |
|---|---|---|
| OC1CC=C(C(F)(F)F)O1 | 44.5 ± 0.7 | 1.9 ± 0.7 |
| OC1(C(F)(F)F)CC=CO1 | 46.0 ± 0.7 | -0.3 ± 0.7 |
| O=C1CCC(C(F)(F)F)O1 | 58.4 ± 0.7 | -23.2 ± 0.7 |
| O=C(C/C=C/O)C(F)(F)F | 71.6 ± 0.7 | 9.8 ± 0.7 |
| O=CC/C=C(/O)C(F)(F)F | 72.0 ± 0.7 | 11.6 ± 0.7 |
| O=C(C/C=C\O)C(F)(F)F | 76.6 ± 0.7 | 7.7 ± 0.7 |